Loss of acetylene: 6 computed examples (gas phase, no zero-point energy; products apart, ions in contact; closed-shell steps only; ±0.6 kcal/mol)

(barrier, reaction energy; kcal/mol)
C#CO/C(C)=C\NCS>>C#C.CC(=O)/C=N/CS  58  -5
C=CCC#[NH+]>>C#C.C=C=[NH2+]  68  43
C#CC(C=C)OC(C)=N>>C#C.C=C=COC(C)=N  72  39
C=CC/C=C(/C)C(C)S>>C#C.C=C[C@@H](C)[C@@H](C)S  73  41
C=CC(C)(O)C(N)=S>>C#C.C/C(O)=C(\N)S  74  54
C=C[SiH](C)C#N>>C#C.C[SiH2]C#N  98  46